Lowest calculated barriers found (electronic energies, gas phase; relative to separate molecules; products apart, ions in contact; closed-shell steps only)

reaction, reaction energy, barrier (kcal/mol)
C[C@H](CN)[C@@H](C=O)C(=O)O -> CC(/C=C/O)CN.O=C=O | 3.3 ± 0.7 | 25.8 ± 0.7
C[C@H](CN)[C@@H](C=O)C(=O)O -> C[C@@H]1CN[C@H](O)[C@H]1C(=O)O | -8.6 ± 0.7 | 28.5 ± 0.7
C[C@H](CN)[C@@H](C=O)C(=O)O -> C[C@@H]1CNC(O)(O)[C@@H]1C=O | 7.1 ± 0.7 | 60.1 ± 0.7
C[C@H](CN)[C@@H](C=O)C(=O)O -> C=CCN.O=CC=C(O)O | 31.1 ± 0.7 | 63.0 ± 0.7
C[C@H](CN)[C@@H](C=O)C(=O)O -> CC(CN)/C(=C/O)C(=O)O | -2.9 ± 0.7 | 66.9 ± 0.7
C[C@H](CN)[C@@H](C=O)C(=O)O -> CC(CN)CC=O.O=C=O | -6.6 ± 0.7 | 75.8 ± 0.7
CCCC(O)/N=C/ON -> CCCC=O.N=CON | 12.3 ± 0.6 | 50.0 ± 0.6
CCCC(O)/N=C/ON -> CC/C=C/N=C/ON.O | 13.6 ± 0.6 | 73.6 ± 0.6
CCCC(O)/N=C/ON -> CCC.NO/C=N/C=O | 9.1 ± 0.6 | 90.3 ± 0.6
C=NC(=C=NCC)CCl -> C=NC(=C)/C(Cl)=N/CC | -13.2 ± 0.6 | 26.1 ± 0.6
C=NC(=C=NCC)CCl -> CCC/N=C(\C#N)CCl | -31.4 ± 0.6 | 48.3 ± 2.1
C=NC(=C=NCC)CCl -> C=N/C(=C/N1CC1)CCl | 8.5 ± 0.6 | 60.0 ± 2.1
C=NC(=C=NCC)CCl -> C/N=C(/CCl)C1=NC1C | 5.3 ± 0.6 | 61.6 ± 0.6
C=NC(=C=NCC)CCl -> CC[N+]#C/C(=C/Cl)[N-]C | 35.9 ± 0.6 | 62.1 ± 0.6
C[C@]12C=NC[C@H]1N2 -> C=N/C=C(/C)C=N | -0.1 ± 0.5 | 47.3 ± 2.1
C[C@]12C=NC[C@H]1N2 -> CC1=CN=CCN1 | -12.1 ± 0.5 | 60.4 ± 0.5
C[C@]12C=NC[C@H]1N2 -> CC1=CN=CC1N | -10.3 ± 0.5 | 62.8 ± 2.1
C[C@]12C=NC[C@H]1N2 -> CC1(N)C=CN=C1 | -9.4 ± 0.5 | 67.9 ± 0.5
C[C@]12C=NC[C@H]1N2 -> CC1=CNCC=N1 | -10.6 ± 0.5 | 75.8 ± 0.5
C[C@]12C=NC[C@H]1N2 -> [CH]N1C[C@H]2N[C@]21C | 63.3 ± 0.5 | 94.5 ± 2.1
CCC1=CC(Cl)=NC1 -> CCC1C=NC(Cl)=C1 | 7.8 ± 0.6 | 32.6 ± 0.6
CCC1=CC(Cl)=NC1 -> CCc1c[nH]c(Cl)c1 | -8.0 ± 0.6 | 39.2 ± 0.6
CCC1=CC(Cl)=NC1 -> ClC1=CC2(CC2)CN1 | 22.9 ± 0.6 | 81.6 ± 0.6
C#CN/C=C/C.CC1C=C(Cl)O1 -> C/C=C/N=C=C[C@]1(Cl)C[C@@H](C)O1 | -48.6 ± 0.8 | 28.5 ± 0.9
C#CN/C=C/C.CC1C=C(Cl)O1 -> C#C/N=C\[C@H](C)[C@@]1(Cl)C[C@H](C)O1 | -38.9 ± 0.8 | 28.9 ± 0.9
C#CN/C=C/C.CC1C=C(Cl)O1 -> C#CN[C@H](C=C)[C@@H]1[C@@H](Cl)O[C@H]1C | -27.9 ± 0.8 | 35.7 ± 0.9
C#C[SiH](O)C(=C)C -> C#C[SiH]=O.C=CC | 46.1 ± 0.5 | 65.4 ± 0.5
C#C[SiH](O)C(=C)C -> C#C[SiH]1OC1(C)C | 28.5 ± 0.5 | 68.0 ± 0.5
C#C[SiH](O)C(=C)C -> C=C(C)[SiH]1OC1=C | 25.5 ± 0.5 | 72.8 ± 0.5
C#C[SiH](O)C(=C)C -> C#CC.C=C=[SiH]O | 70.0 ± 0.5 | 79.4 ± 0.5
C#C[SiH](O)C(=C)C -> CC1=CC=C[SiH]1O | -23.8 ± 0.5 | 84.0 ± 0.5
CSSC(C)=S.NN/C=C(\N)S -> CSS[C@H](C)S[C@H](NN)C(=N)S | -21.8 ± 0.8 | 14.7 ± 0.8
O=C(Cl)C1=CC1.OC1(Br)CCC1 -> OC(Cl)(OC1(Br)CCC1)C1=CC1 | -0.4 ± 0.8 | 42.2 ± 0.8
O=C(Cl)C1=CC1.OC1(Br)CCC1 -> O=C(Cl)C1(OC2(Br)CCC2)CC1 | -42.4 ± 0.8 | 43.1 ± 0.8
O=C(Cl)C1=CC1.OC1(Br)CCC1 -> O/C(Cl)=C1/C[C@H]1[C@H]1CC[C@]1(O)Br | -27.9 ± 0.8 | 56.4 ± 0.8
CCOCCC(Br)NO -> CCOCC/C=[NH+]/O.[Br-] | 4.7 ± 0.7 | 17.1 ± 0.7
CCOCCC(Br)NO -> Br.CCOCC/C=N\O | 9.2 ± 0.6 | 25.9 ± 0.6
CCOCCC(Br)NO -> CCOCCC(=N)Br.O | -26.6 ± 0.6 | 67.4 ± 0.6
C=CC(P)C#N.NC(O)SSS -> C[C@H](SSS[C@@H](N)O)[C@H](P)C#N | -25.4 ± 0.8 | 45.0 ± 0.9
C=CC(P)C#N.NC(O)SSS -> C[C@H](O[C@@H](N)SSS)[C@@H](P)C#N | -18.2 ± 0.8 | 55.0 ± 0.9
C=CC(P)C#N.NC(O)SSS -> C=C[C@H](P)C(=N)N[C@@H](O)SSS | -13.3 ± 0.8 | 57.8 ± 0.8
C[C@H](C=N)OC[C@H](O)[C@H](C)N -> C=C[C@@H](O)CO[C@H](C)C=N.N | 20.7 ± 0.8 | 69.9 ± 0.8
C[C@H](C=N)OC[C@H](O)[C@H](C)N -> CC(=O)C=N.C[C@H](N)[C@H](C)O | -0.6 ± 0.8 | 90.3 ± 2.1